Calculated relative energies of isomers, kJ/mol (gas phase, no zero-point energy; best shapes found; from a machine-learned potential)

| isomer | energy |
|---|---|
| C#CC=[N+]=[N-] | 0 |
| C#CC1N=N1 | 45 ± 2 |
| C1=CN=NC=1 | 182 ± 8 |

| isomer | energy |
|---|---|
| [N-]=[N+]=C[N+](=O)[O-] | 0 |
| [O-]N1C=[N+]=NO1 | 24 ± 2 |
| [N-]=[N+]=CON=O | 29 ± 2 |
| [N-]=[N+]=C=[N+]([O-])O | 93 ± 2 |

| isomer | energy |
|---|---|
| C1=CN=NC1 | 0 |
| C=CC=[N+]=[N-] | 50 ± 2 |
| C=CC1N=N1 | 94 ± 2 |
| C=C=CN=N | 139 ± 2 |

| isomer | energy |
|---|---|
| CC1(Cl)N=NCO1 | 0 |
| CC(=O)/N=N\CCl | 59 ± 2 |
| CC1=NN(Cl)CO1 | 87 ± 2 |
| C=[N+](Cl)/N=C(/C)[O-] | 168 ± 2 |